Computed reactions and their energies (gas phase, electronic energies; reactants and products apart; closed-shell steps only; from a machine-learned potential, ±0.6 kcal/mol)

C[C:1](=[O:2])[C:3]1(C)[NH+]=C[CH2:4][SiH-:5]1>>C[C:1]1(/[C:3](C)=[NH+]/C=[CH2:4])[O:2][SiH-:5]1
broken C3–Si5, C4–Si5; formed C1–Si5, O2–Si5
ΔE = -0.6 kcal/mol

CC(=O)C1(C)[NH+:1]=C[CH2:2][SiH-:3]1>>CC(=O)C1(C)[NH+:1](C=[CH2:2])[SiH-:3]1
broken C2–Si3; formed N1–Si3
ΔE = -0.5 kcal/mol

CC(=O)[C:1]1(C)[NH+:2]=CC[SiH-:3]1>>C/C([O-])=[C:1](\C)[SiH:3]1CC=[NH+:2]1
broken C1–N2; formed N2–Si3
ΔE = -15.6 kcal/mol

CC(=O)[C:1]1(C)[NH+:2]=CC[SiH-:3]1>>C/C([O-])=[C:1](/C)[SiH:3]1CC=[NH+:2]1
broken C1–N2; formed N2–Si3
ΔE = -8.4 kcal/mol

CC(=O)C1(C)[NH+:1]=CC[SiH-:2]1>>CC(=O)C1(C)[N:1]=CC[SiH2:2]1
broken N1–H3; formed Si2–H3
ΔE = -32.1 kcal/mol

CC(=O)C1(C)[NH+]=[CH:1][CH2:2][SiH-:3]1>>CC(=O)C1(C)N[CH:1]=[Si:3]1[CH3:2]
broken C1–C2, Si3–H4; formed C1–Si3, C2–H4
ΔE = -0.6 kcal/mol

---

S=[C:4]=C=[C:3]1CCC[CH:2]1[NH2:1]>>S=[CH:4]C#[C:3]CCC[CH:2]=[NH:1]
broken N1–H5, C2–C3; formed C4–H5
ΔE = 15.6 kcal/mol

C(=C=[S:3])=[C:2]1CCCC1[NH2:1]>>C(#C[SH:3])[C@:2]12CCC[C@H]1[NH:1]2
broken N1–H4; formed N1–C2, S3–H4
ΔE = 15.0 kcal/mol

C(=C1CCCC1[NH2:1])=[C:2]=[S:3]>>C1=C2CCCC2[NH:1][C:2]=1[SH:3]
broken N1–H4; formed N1–C2, S3–H4
ΔE = 20.4 kcal/mol

S=[C:3]=[C:2]=C1CCCC1[NH2:1]>>S=[C:3]1[NH:1]C2CCCC2=[CH:2]1
broken N1–H4; formed N1–C3, C2–H4
ΔE = -40.0 kcal/mol

S=C=C=[C:3]1CCC[CH:2]1[NH2:1]>>S=C=C=[CH:3]CCC[CH:2]=[NH:1]
broken N1–H4, C2–C3; formed C3–H4
ΔE = 16.7 kcal/mol

S=C=C=C1CC[CH2:3][CH:2]1[NH2:1]>>S=C=C=C(CC[CH3:3])[CH:2]=[NH:1]
broken N1–H4, C2–C3; formed C3–H4
ΔE = 12.0 kcal/mol

---

C(=[CH2:3])[SiH3:4].N=c1n(F)s[cH:2][cH:1]1>>N=C1N(F)S[CH2:2][CH:1]1[CH2:3]C=[SiH2:4]
broken Si4–H5; formed C1–C3, C2–H5
ΔE = -8.4 kcal/mol

Fn1s[cH:2]cc1=[NH:1].[SiH3][CH:4]=[CH2:3]>>FN1S[C@@H:2]2C=C1[NH:1][CH2:3][C@H:4]2[SiH3]
formed N1–C3, C2–C4
ΔE = 20.2 kcal/mol

---

CC[C:1](C(C)(C)C)([NH2:2])[SiH3:3]>>CC[CH:1](C(C)(C)C)[SiH2:3][NH2:2]
broken C1–N2, Si3–H4; formed C1–H4, N2–Si3
ΔE = -31.4 kcal/mol

CC[C:1]([SiH3])([NH2:2])[C:3](C)(C)[CH3:4]>>CC[C-:1]([SiH3])[NH3+:2].C[C:3](C)=[CH2:4]
broken C1–C3, C4–H5; formed N2–H5
ΔE = 73.6 kcal/mol

CC(C)(C)[C:3]([SiH3])([CH2:2][CH3:1])[NH2:4]>>CC(C)(C)[C-:3]([SiH3])[NH3+:4].[CH2:1]=[CH2:2]
broken C1–H5, C2–C3; formed N4–H5
ΔE = 76.2 kcal/mol

CC[C:1]([SiH3])([NH2:2])[C:3](C)(C)C>>CC[C:1]([SiH3])=[NH:2].C[CH:3](C)C
broken C1–C3, N2–H4; formed C3–H4
ΔE = 12.7 kcal/mol

---

C#C[C:1](C=[S:2])(CO)[O:3]C(C)=[S:4]>>C#C/[C:1](=C\[S:2][S:4]C(C)=[O:3])CO
broken C1–O3; formed S2–S4
ΔE = -24.6 kcal/mol

CC([O:3][C:2](C#[CH:1])(C=S)CO)=[S:4]>>CC(=[O:3])[S:4][CH:1]=C=[C:2](C=S)CO
broken C2–O3; formed C1–S4
ΔE = -27.0 kcal/mol

C#CC(CO)(OC([CH3:3])=[S:4])[CH:1]=[S:2]>>C#C[C@]1(CO)OC(=[CH2:3])[S:4][C@@H:1]1[SH:2]
broken C3–H5; formed C1–S4, S2–H5
ΔE = -9.8 kcal/mol

C#CC(C=S)(C[OH:1])O[C:2](C)=[S:3]>>C#C[C@]1(C=S)C[O:1][C@@:2](C)([SH:3])O1
broken O1–H4; formed O1–C2, S3–H4
ΔE = -4.8 kcal/mol

CC(=S)O[C:2](C#[CH:1])(C=S)[CH2:3][OH:4]>>CC(=S)O[C:2](=C=[CH2:1])C=S.[CH2:3]=[O:4]
broken C2–C3, O4–H5; formed C1–H5
ΔE = 11.4 kcal/mol

C#C[C:1](CO)([CH:2]=S)[O:3]C(C)=[S:4]>>C#C[C:1](CO)=[C:2]=S.CC(=[O:3])[SH:4]
broken C1–O3, C2–H5; formed S4–H5
ΔE = 4.3 kcal/mol

---

C=C(C)[C@@H](C)[C@:1](C)([PH2:2])[O:3]C>>C=C(C)C(C)[C:1](C)=[PH:2].C[OH:3]
broken C1–O3, P2–H4; formed O3–H4
ΔE = 9.7 kcal/mol

CO[C@](C)([C@H](C)[C:2](C)=[CH2:1])[PH2:3]>>CO[C@]1(C)[C@H](C)[C@@H:2](C)[CH2:1][PH:3]1
broken P3–H4; formed C1–P3, C2–H4
ΔE = -25.5 kcal/mol

C=C(C)[C@@H:1](C)[C@@:2](C)(OC)[PH2:3]>>C=C(C)[CH2:1]C.CO[C:2](C)=[PH:3]
broken C1–C2, P3–H4; formed C1–H4
ΔE = 9.6 kcal/mol